Easiest reactions found, calculated (gas phase, electronic energies; reactants and products apart; from a machine-learned potential)

C/C=N/CC#N.CC(N)NC#N
- C/C=N/CC(=N)N=C=NC(C)N: energy change -2 ± 1 kcal/mol   barrier 32 ± 1 kcal/mol  (addition)

C#C/C=C/NC.CC1N=CC1=O
- CN[C@@H]1C=C=C/C=N\[C@H](C)C1=O: energy change -34 ± 1 kcal/mol   barrier 50 ± 1 kcal/mol

NC(O)/C=C/CCO
- N.O=C/C=C/CCO: energy change 6 ± 1 kcal/mol   barrier 42 ± 1 kcal/mol  (loss of ammonia)
- C=CCC(N)O.C=O: energy change 18 ± 1 kcal/mol   barrier 47 ± 1 kcal/mol  (loss of formaldehyde)
- N=C/C=C/CCO.O: energy change 9 ± 1 kcal/mol   barrier 51 ± 1 kcal/mol  (loss of water)
- NC=C=CCCO.O: energy change 28 ± 1 kcal/mol   barrier 67 ± 1 kcal/mol  (loss of water)
- C=C/C=C/C(N)O.O: energy change 8 ± 1 kcal/mol   barrier 69 ± 1 kcal/mol  (loss of water)
- C/C=C/C(N)O.C=O: energy change 18 ± 1 kcal/mol   barrier 92 ± 1 kcal/mol  (loss of formaldehyde)

CON1SCCC(=S)C1=S
- C=O.S=C1CCSN=C1S: energy change -27 ± 1 kcal/mol   barrier 27 ± 1 kcal/mol  (loss of formaldehyde)
- CO/N=C(\S)C(=S)CC=S: energy change -3 ± 1 kcal/mol   barrier 53 ± 2 kcal/mol

CCC1CCNC(=S)S1
- CCC1CCN=C(S)S1: energy change 10 ± 1 kcal/mol   barrier 35 ± 1 kcal/mol  ([1,3] hydrogen shift)
- C/C=C/CCNC(=S)S: energy change 19 ± 1 kcal/mol   barrier 55 ± 1 kcal/mol
- CCC(S)CCN=C=S: energy change 13 ± 1 kcal/mol   barrier 69 ± 1 kcal/mol
- CC/C=C/CNC(=S)S: energy change 20 ± 1 kcal/mol   barrier 75 ± 1 kcal/mol
- C=CC(CC)SC(=N)S: energy change 27 ± 1 kcal/mol   barrier 76 ± 1 kcal/mol
- CCC(CC=N)SC=S: energy change 27 ± 1 kcal/mol   barrier 86 ± 1 kcal/mol
- C=C.S=CCCNC=S: energy change 51 ± 1 kcal/mol   barrier 92 ± 2 kcal/mol  (loss of ethylene)
- C=NC(=S)SC(C)CC: energy change 27 ± 1 kcal/mol   barrier 110 ± 1 kcal/mol

CC(C)[C@@H](C)O[C@@H](N)O
- CC(C)C(C)OC=N.O: energy change 8 ± 1 kcal/mol   barrier 49 ± 1 kcal/mol  (loss of water)